Easiest reactions found, calculated (gas phase, electronic energies; products apart; closed-shell steps only; machine-learned potential, ±0.7 kcal/mol)

# C[C@H]1CCCN1[C@H](C)CN
  C=N.CCN1CCCC1C   energy change 21.8 kcal/mol; activation energy 100.2 kcal/mol